[R]C=CC#N with silane (addition): computed barriers against R (gas phase, no zero-point energy; relative to separate molecules; closed-shell steps only; lowest routes found; machine-learned potential)

R = ethynyl: C#C/C=C/C#N.[SiH4] → C#CC([SiH3])C=C=N

barrier, reaction energy (eV)
- acetyl  2.50 ± 0.02  -0.20 ± 0.03
- 4-pyridyl  2.52 ± 0.03  -0.05 ± 0.03
- H  2.53 ± 0.02  -0.20 ± 0.02
- 4-methylphenyl  2.53 ± 0.04  0.05 ± 0.04
- 2-oxopropyl  2.55 ± 0.03  -0.14 ± 0.03
- ethynyl  2.55 ± 0.02  -0.06 ± 0.02
- cyanomethyl  2.55 ± 0.03  -0.15 ± 0.02
- chloromethyl  2.56 ± 0.02  -0.14 ± 0.02
- allyl  2.57 ± 0.02  -0.04 ± 0.02
- amino  2.57 ± 0.02  0.32 ± 0.02
- cyclobutyl  2.61 ± 0.03  -0.06 ± 0.03